Isomers by computed energy, kJ/mol (gas phase, electronic energies; best shapes found; machine-learned potential, ±2 kJ/mol)

| isomer | energy |
|---|---|
| C=C(C)C(N)C(C)=O | 0 |
| C=C(C=O)C(N)CC | 16 |
| C=C1CO[C@H](C)[C@H]1N | 29 |
| C=C(CO)/C(N)=C/C | 46 |
| C[C@]12CO[C@H](C1)[C@H]2N | 66 |
| C=C(C=N)COCC | 75 |
| C=CC(N)C(=C)CO | 90 |
| C=CCOC(C)C=N | 98 |